Calculated barriers for different R in [R]C=C=O with methanethiol (addition) (electronic energies, gas phase; relative to separate molecules; lowest routes found; ±0.6 kcal/mol)

R = aminomethyl: CS.NCC=C=O → CS/C(O)=C/CN

R,barrier / kcal/mol,reaction energy / kcal/mol
methoxy,21.7,-27.1
4-chlorophenyl,27.1,-17.5
propynyl,28.7,-21.4
propargyl,29.4,-18.1
vinyl,29.7,-17.8
methyl,30.0,-17.5
2-furyl,30.1,-21.6
aminomethyl,30.7,-21.0
cyclobutyl,32.6,-16.7